Computed reactions and their energies (gas phase, electronic energies; reactants and products apart; closed-shell steps only; from a machine-learned potential, ±0.3 kcal/mol)

C#CCC=C.O=CO
- C=CCC(=C)OC=O: ΔE = -26.9 kcal/mol  (addition)
- C#CCC(C)OC=O: ΔE = -19.3 kcal/mol  (addition)
- C=CC=C=CC(O)O: ΔE = -5.3 kcal/mol  (addition)
- C#CCCCOC=O: ΔE = -16.7 kcal/mol  (addition)
- C#C/C=C\CC(O)O: ΔE = -5.9 kcal/mol  (addition)
- C=CC=C=COCO: ΔE = 7.5 kcal/mol  (addition)
- O=COC[C@@]12C[C@@H]1C2: ΔE = -5.3 kcal/mol

C[SiH]1C(F)=CNC=C1Cl
- C[SiH](F)c1c[nH]cc1Cl: ΔE = -61.5 kcal/mol
- C[Si@]12C(F)=CN[C@H]1[C@@H]2Cl: ΔE = 30.0 kcal/mol
- C[SiH]1C#CNC=C1Cl.F: ΔE = 47.8 kcal/mol  (loss of hydrogen fluoride)
- C.Fc1cncc(Cl)[siH]1: ΔE = 36.4 kcal/mol  (loss of methane)
- C[SiH]1C#CNC=C1F.Cl: ΔE = 57.9 kcal/mol  (loss of hydrogen chloride)